Computed reactions and their energies (gas phase, no zero-point energy; products apart; ±0.6 kcal/mol)

Start: C=NC(O)ON1NN1
  C=NC=O.NNN=O   energy change -27 kcal/mol
  C=NC(O)O/N=[NH+]\[NH-]   energy change -24 kcal/mol  (ring opening)
  O=NNNC/N=C/O   energy change -45 kcal/mol
  C=NC(O)O.N1=NN1   energy change -22 kcal/mol
  C=NC=O.ON1NN1   energy change 12 kcal/mol

Start: CCN1SC12CCO2
  CC/[N+]([S-])=C1/CCO1   energy change -8 kcal/mol  (ring opening)
  C/C=N\C1(S)CCO1   energy change -13 kcal/mol
  CC/N=C1\OCCS1   energy change -40 kcal/mol
  CCN1CCOC1=S   energy change -49 kcal/mol
  C=C1SN1CC.C=O   energy change 23 kcal/mol  (retro-[2+2] cycloaddition)

Start: CCCC1(C)OP1C
  CC/C=C(\C)P(C)O   energy change -13 kcal/mol
  C=C(CCC)P(C)O   energy change -11 kcal/mol
  C=PC(C)(O)CCC   energy change 13 kcal/mol